Easiest reactions found, calculated (electronic energies, gas phase; reactants and products apart; machine-learned potential)

**C/C(S)=C(\O)N(F)CON**

| product | barrier (kcal/mol) | reaction energy (kcal/mol) |
|---|---|---|
| CC(=S)/C(O)=N\CON.F | 17.3 ± 0.7 | -43.8 ± 0.7 |

**F[C@]1(Cl)[C@@H]2C[C@@]21Br**

| product | barrier (kcal/mol) | reaction energy (kcal/mol) |
|---|---|---|
| FC1=C(Br)CC1Cl | 39.1 ± 0.5 | -20.9 ± 0.5 |
| C=C(Br)/C=C(\F)Cl | 46.3 ± 0.5 | -24.2 ± 0.5 |
| FC1(Cl)C=C1CBr | 64.4 ± 2.1 | -2.3 ± 0.5 |
| F[C@@]1(Br)[C@@H]2C[C@]21Cl | 96.2 ± 0.5 | 1.0 ± 0.5 |

**C#CCONC.CN1N=C(C(=O)F)S1**

| product | barrier (kcal/mol) | reaction energy (kcal/mol) |
|---|---|---|
| CNOC=C=CC(O)(F)C1=NN(C)S1 | 34.8 ± 1.0 | -8.9 ± 1.0 |
| CNOC=C=COC(F)C1=NN(C)S1 | 46.5 ± 1.0 | 3.2 ± 1.0 |

**C=C1COC(F)N(O)/C1=N\O**

| product | barrier (kcal/mol) | reaction energy (kcal/mol) |
|---|---|---|
| C=C1COC(F)N=C1N=O.O | 36.0 ± 2.2 | -5.7 ± 0.8 |
| C=C(C)/C(=N/O)N(O)C(=O)F | 74.6 ± 0.8 | -16.1 ± 0.8 |

**CC#CC(C)C#CO**

| product | barrier (kcal/mol) | reaction energy (kcal/mol) |
|---|---|---|
| C/C=C1/C(=C=O)C1C | 36.8 ± 0.3 | -21.3 ± 0.3 |
| C=C=C1/C(=C/O)C1C | 49.6 ± 0.3 | 0.9 ± 0.3 |
| CC#CC(C)C=C=O | 61.2 ± 0.3 | -31.1 ± 0.3 |

**CCO[C@](C)(O)[C@@H](O)CC**

| product | barrier (kcal/mol) | reaction energy (kcal/mol) |
|---|---|---|
| CCC(O)C(C)=O.CCO | 47.9 ± 0.4 | 12.2 ± 0.4 |
| C=C(O)C(O)CC.CCO | 64.8 ± 0.4 | 25.1 ± 0.4 |
| CC/C(O)=C(\C)O.CCO | 68.3 ± 0.4 | 22.6 ± 0.4 |
| CC.CCOC(C)(O)C=O | 96.3 ± 0.4 | 18.1 ± 0.4 |

**Brc1ccncn1.CC(O)NS**

| product | barrier (kcal/mol) | reaction energy (kcal/mol) |
|---|---|---|
| C[C@H](O)NS[C@H]1N=CCC(Br)=N1 | 38.2 ± 0.9 | 3.0 ± 0.8 |
| C[C@H](O)NS[C@@H]1CN=CN=C1Br | 43.3 ± 0.8 | 4.0 ± 0.8 |
| C[C@H](O)NS[C@H]1CN=CN=C1Br | 44.7 ± 0.9 | 2.2 ± 0.8 |
| C[C@H](O)N(S)[C@H]1CN=CN=C1Br | 69.2 ± 0.9 | 13.3 ± 0.8 |
| C[C@H](O)N(S)[C@@H]1CN=CN=C1Br | 71.6 ± 0.8 | 11.9 ± 0.8 |
| O[C@H](C[C@@H]1N=CCC(Br)=N1)NS | 71.9 ± 0.8 | 1.0 ± 0.8 |

**CC1=[O+]COC(O)[BH-]1Cl**

| product | barrier (kcal/mol) | reaction energy (kcal/mol) |
|---|---|---|
| C[C@H]1OCO[C@@H](O)B1Cl | 6.5 ± 0.6 | -11.0 ± 0.6 |
| C=C1BC(O)OCO1.Cl | 43.9 ± 0.6 | 34.7 ± 0.7 |